Calculated reactions, lowest barriers found (electronic energies, gas phase; products apart; closed-shell steps only; machine-learned potential)

product, barrier, reaction energy (eV)

C=NCC(NC)SF
C=NCC1SN1C.F	2.20 ± 0.09	+0.36 ± 0.02  (loss of hydrogen fluoride)
C=NCC(=S)NC.F	2.35 ± 0.02	-1.08 ± 0.02  (loss of hydrogen fluoride)
C/N=C/SF.C=NC	2.41 ± 0.02	+0.88 ± 0.02


CCC(C)(C)C1=CSC1N
CCC(C)(C)/C(C=S)=C\N	0.49 ± 0.03	-0.13 ± 0.03  (ring opening)
CCC(C)(C)/C(C=S)=C/N	1.05 ± 0.03	-0.47 ± 0.03  (ring opening)
CCC(C)(C)C(C=N)C=S	2.39 ± 0.03	+0.13 ± 0.03
CCC(C)(C)[C@@H]1[C]S[C@@H]1N	2.91 ± 0.03	+2.17 ± 0.03  ([1,2] hydrogen shift)
C#CC(C)(C)CC.NC=S	3.13 ± 0.03	+1.04 ± 0.03  (retro-[2+2] cycloaddition)
CCC(C)(C)[C@@]12CS[C@@H]1N2	3.77 ± 0.03	+0.55 ± 0.03
CCC(N)C(C=S)=C(C)C	3.83 ± 0.03	+0.04 ± 0.03
CC1(C)CC[C@@H]2S[C@H](N)[C@H]21	4.60 ± 0.03	-0.06 ± 0.03


CCS/N=C(\C)CO
C/C(CO)=[NH+]\[S-].C=C	2.09 ± 0.02	+1.44 ± 0.03  (loss of ethylene)
C/C(CO)=N\S.C=C	3.00 ± 0.03	+1.22 ± 0.02  (loss of ethylene)
C/C=N\SCC.C=O	4.35 ± 0.02	+1.08 ± 0.02  (loss of formaldehyde)


C[C@H]1[C@H](C)O[C@@H](C)C[C@@H]1Cl
CC1=CC[C@H](C)O[C@H]1C.Cl	2.33 ± 0.03	+0.76 ± 0.03  (loss of hydrogen chloride)
C[C@@H]1C=C[C@H](C)O[C@H]1C.Cl	2.54 ± 0.03	+0.85 ± 0.03  (loss of hydrogen chloride)
C=C[C@H](C)[C@@H](Cl)C[C@H](C)O	3.05 ± 0.03	+0.76 ± 0.03
C=CC[C@H](Cl)[C@@H](C)[C@H](C)O	3.09 ± 0.03	+0.84 ± 0.03
C/C=C/[C@H](Cl)[C@@H](C)[C@H](C)O	3.29 ± 0.03	+0.62 ± 0.03
CC[C@H](C)[C@@H](Cl)CC(C)=O	3.99 ± 0.09	-0.01 ± 0.03


C/N=C1/CCC=C1Cl
C=NC1(Cl)C=CCC1	2.89 ± 0.03	0.00 ± 0.02
C=[NH+][C-]1CCC=C1Cl	3.07 ± 0.02	+1.03 ± 0.02  ([1,2] hydrogen shift)
CNC1=C(Cl)C=CC1	3.57 ± 0.02	-0.04 ± 0.02  ([1,5] hydrogen shift)


C/C=C1\OC1SC(C)=N
C/C=C([O-])/C=[S+]/C(C)=N	0.80 ± 0.09	+0.23 ± 0.09  (ring opening)


C=C=C(C(=C)C)C(=S)S
C=C1CC(C)=C1C(=S)S	1.40 ± 0.03	-0.44 ± 0.03  (ring closure (ring of 4))
C=C(C)C#CC.S=C=S	1.72 ± 0.03	-0.28 ± 0.03


C[C@@]1(CO)C[C@@H]1C=O
C/C(=C\O)C/C=C\O	1.62 ± 0.01	+0.04 ± 0.01
C/C(=C/O)C/C=C/O	2.61 ± 0.01	+0.13 ± 0.01
CC1(CO)C/C1=C/O	3.19 ± 0.01	+0.83 ± 0.01  ([1,3] hydrogen shift)
CC1(COC=O)CC1	3.49 ± 0.01	-0.38 ± 0.01